Computed reactions, easiest found (electronic energies, gas phase; reactants and products apart; machine-learned potential, ±0.5 kcal/mol)

reactant: N=C1CNC1N
product: N=CC1(N)CN1
barrier: 46 kcal/mol
reaction energy: +2 kcal/mol

reactant: N=C1CNC1N
product: N=CC(=N)CN
barrier: 57 kcal/mol
reaction energy: -10 kcal/mol

reactant: N=C1CNC1N
product: N.N=C1C=NC1
barrier: 59 kcal/mol
reaction energy: +17 kcal/mol

reactant: N=C1CNC1N
product: N[C@@H]1N2C[C@]12N
barrier: 74 kcal/mol
reaction energy: +19 kcal/mol

reactant: N=C1CNC1N
product: CNC(N)C#N
barrier: 86 kcal/mol
reaction energy: -16 kcal/mol

reactant: N=C1CNC1N
product: NC1=C(N)NC1
barrier: 91 kcal/mol
reaction energy: +6 kcal/mol


reactant: CC(C=N)C=N.O/N=C1/NN(O)O1
product: CC(C=N)C=N.ONC1=NN(O)O1
barrier: 23 kcal/mol
reaction energy: +1 kcal/mol